Calculated reaction energies (electronic energies, gas phase; reactants and products apart; closed-shell steps only; ±4 kJ/mol)

From CNN1CC1=S.NOC1(S)NO1
1. C=[N+](NC)C(=N)[S-].NOC(=O)S; ΔE -259 kJ/mol

---

From O=C(O)SCO.OC1=CSBO1
1. O=C(O)SCO.O=C1CSBO1; ΔE -63 kJ/mol
2. OCSC(O)(O)OC1=CSBO1; ΔE 43 kJ/mol  (addition)
3. O=C(O)OC1=CSBO1.OCS; ΔE 25 kJ/mol